Calculated relative energies of isomers, eV (gas phase, electronic energies; best shapes found; from a machine-learned potential)

| isomer | energy |
|---|---|
| O=C(O)SSN=C=S | 0.00 |
| O=C1OC(=S)N1SS | 0.53 ± 0.02 |
| OC12OC(=S)N1SS2 | 1.89 ± 0.02 |

| isomer | energy |
|---|---|
| O=C1CCC(Br)O1 | 0.00 |
| O=C(O)C/C=C\Br | 0.40 ± 0.02 |
| C=C(Br)CC(=O)O | 0.42 ± 0.02 |
| OC(O)=C/C=C\Br | 1.23 ± 0.02 |

| isomer | energy |
|---|---|
| C=C=CCCC=O | 0.00 |
| C=COC(=C)C=C | 0.03 ± 0.01 |
| C=COC1=CCC1 | 0.42 ± 0.01 |
| C=C[C-]1CCC=[O+]1 | 1.05 ± 0.09 |

| isomer | energy |
|---|---|
| C/C(N)=C(/C=P)OC=S | 0.00 |
| CC(=N)/C(=C\P)OC=S | 0.22 ± 0.03 |
| CC1=[NH+]C([S-])O/C1=C/P | 0.60 ± 0.03 |

| isomer | energy |
|---|---|
| C=C(C)CC(=O)/C=C(/C)[O-] | 0.00 |
| C=C(C)CC(=O)CC(=C)[O-] | 0.79 ± 0.02 |
| CC(=O)C1C[C-](C)CC1=O | 1.67 ± 0.02 |

| isomer | energy |
|---|---|
| CS(=N)SN | 0.00 |
| CSNNS | 0.39 ± 0.02 |
| CS[NH2+]N[S-] | 1.63 ± 0.02 |